Calculated reaction energies (electronic energies, gas phase; products apart; machine-learned potential, ±0.7 kcal/mol)

reactant: CCC(C)(N)C(=O)SNP
product: CCC(C)(N)C(O)=S.N=P
reaction energy: 22.3 kcal/mol

reactant: CCC(C)(N)C(=O)SNP
product: CCC(C)(N)C=O.P=[NH+][S-]
reaction energy: 36.5 kcal/mol

reactant: CCC(C)(N)C(=O)SNP
product: CCC(C)(N)C(=O)S[PH2]=N
reaction energy: -1.1 kcal/mol

reactant: CCC(C)(N)C(=O)SNP
product: C/C(N)=C(/O)SNP.C=C
reaction energy: 41.7 kcal/mol

reactant: CCC(C)(N)C(=O)SNP
product: C=C(CC)C(=O)SNP.N
reaction energy: 18.7 kcal/mol